Easiest reactions found, calculated (gas phase, electronic energies; products apart)

Reactions of O[C@@]1(Cl)N[C@@H]1Cl
* Cl.O=C1NC1Cl, activation energy 37.5 ± 0.4 kcal/mol, ΔE = +11.2 ± 0.4 kcal/mol
* O/C(Cl)=[NH+]/[CH-]Cl, activation energy 39.9 ± 0.4 kcal/mol, ΔE = +25.3 ± 0.4 kcal/mol
* NC(Cl)C(=O)Cl, activation energy 42.2 ± 0.4 kcal/mol, ΔE = -31.7 ± 0.4 kcal/mol
* O=C(Cl)NCCl, activation energy 49.3 ± 2.0 kcal/mol, ΔE = -40.8 ± 0.4 kcal/mol
* O/C(=C/Cl)NCl, activation energy 49.8 ± 2.1 kcal/mol, ΔE = +10.2 ± 0.4 kcal/mol
* Cl.OC1(Cl)C=N1, activation energy 54.9 ± 0.4 kcal/mol, ΔE = +21.4 ± 0.4 kcal/mol


Reactions of O=C1[C@@H](Br)[C@@H](O)C(=O)[C@]1(F)Br
* O=CC(=O)C(F)(Br)/C(O)=C/Br, activation energy 50.0 ± 0.8 kcal/mol, ΔE = +17.3 ± 0.8 kcal/mol
* O=C1[C@@H](Br)[C@H]2O[C@@]2(O)[C@]1(F)Br, activation energy 55.9 ± 0.8 kcal/mol, ΔE = +13.0 ± 0.8 kcal/mol
* O=C1[C@@H](Br)C(O)=C(O)[C@]1(F)Br, activation energy 68.4 ± 0.9 kcal/mol, ΔE = -2.8 ± 0.8 kcal/mol
* O=CC(=O)C(F)(Br)C(=O)CBr, activation energy 93.3 ± 0.8 kcal/mol, ΔE = +10.9 ± 0.8 kcal/mol


Reactions of CNC(N)(CO)OC
* CNC(=N)CO.CO, activation energy 36.8 ± 0.6 kcal/mol, ΔE = +11.1 ± 0.6 kcal/mol
* C/N=C(\N)CO.CO, activation energy 45.9 ± 0.6 kcal/mol, ΔE = +9.4 ± 0.6 kcal/mol


Reactions of C=C(CCC)SNC
* C=N.CCCC(C)=S, activation energy 40.8 ± 0.6 kcal/mol, ΔE = +8.1 ± 0.6 kcal/mol
* C=C.C=C(C)SNC, activation energy 58.4 ± 0.6 kcal/mol, ΔE = +25.4 ± 0.6 kcal/mol
* CCCC(C)=S=NC, activation energy 73.6 ± 0.6 kcal/mol, ΔE = +18.2 ± 0.6 kcal/mol